Computed barriers for different R in [R]C(C)=O with methylamine (addition) (gas phase, electronic energies; relative to separate molecules; lowest routes found; from a machine-learned potential, ±0.6 kcal/mol)

R = allyl: C=CCC(C)=O.CN → C=CCC(C)(O)NC

barrier, reaction energy (kcal/mol)
- carbamoyl  22.0  -15.6
- H  25.9  -13.7
- allyl  28.8  -10.7
- tert-butyl  29.1  -7.7
- fluoro  29.3  -7.1
- dimethylphosphino  29.5  -9.1